Easiest reactions found, calculated (gas phase, electronic energies; relative to separate molecules; machine-learned potential, ±0.8 kcal/mol)

reaction, barrier, reaction energy (kcal/mol)
C=CCSP.N#CC=C=CN>>C[C@H](CSP)[C@H](N)C#CC#N,35.8,-24.9
C=CCSP.N#CC=C=CN>>N=C(C=C=CN)C/C=C/SP,38.1,-10.2
C=CCSP.N#CC=C=CN>>CC(CSP)N=C=C=C=CN,44.9,8.7
C=CCSP.N#CC=C=CN>>C#C[C@H](N)[C@H](CC#N)CSP,47.9,-22.6